Lowest calculated barriers found (electronic energies, gas phase; relative to the pair in contact; products in contact; machine-learned potential)

C=CC/C=C/CCl.[Br-]
- C=CC/C=C/CBr.[Cl-]: energy change 7.4 ± 0.6 kcal/mol; Ea = 17.7 ± 0.6 kcal/mol
- C=CCC(Br)C=C.[Cl-]: energy change 4.8 ± 0.6 kcal/mol; Ea = 22.4 ± 0.6 kcal/mol
- C=C=CCC=C.Cl.[Br-]: energy change 17.4 ± 0.6 kcal/mol; Ea = 46.0 ± 0.6 kcal/mol

---

C[S-].Nc1ccc(/C=C/CCl)cc1
- C=CC(SC)c1ccc(N)cc1.[Cl-]: energy change -27.8 ± 0.9 kcal/mol; Ea = 12.8 ± 0.9 kcal/mol

---

ClC/C=C/CCl.[BH4-]
- B.C/C=C/CCl.[Cl-]: energy change -14.4 ± 0.5 kcal/mol; Ea = 15.7 ± 0.5 kcal/mol
- B.C=CCCCl.[Cl-]: energy change -9.1 ± 0.5 kcal/mol; Ea = 18.1 ± 0.5 kcal/mol

---

C#CC/C=C/CCl.[OH3+]
- C#CCC([OH2+])CCCl: energy change -19.0 ± 0.6 kcal/mol; Ea = 13.2 ± 0.6 kcal/mol
- [OH2+]/C=C/C/C=C/CCl: energy change -11.0 ± 0.6 kcal/mol; Ea = 20.6 ± 0.6 kcal/mol

---

C=C/C=C\CCl.C[O-]
- C=C[CH-]/C=C/Cl.CO: energy change -4.2 ± 0.6 kcal/mol; Ea = 4.2 ± 0.6 kcal/mol
- C=[C-]/C=C\CCl.CO: energy change 9.2 ± 0.6 kcal/mol; Ea = 12.6 ± 0.6 kcal/mol
- CO.[CH-]=C/C=C\CCl: energy change 12.2 ± 0.6 kcal/mol; Ea = 12.7 ± 0.6 kcal/mol
- C=C/C=[C-]\CCl.CO: energy change 12.9 ± 0.6 kcal/mol; Ea = 15.1 ± 0.6 kcal/mol

---

C=[O+]C.CP(C)/C=C/CCl
- COCC([CH+]P(C)C)CCl: energy change -30.0 ± 0.7 kcal/mol; Ea = 0.3 ± 0.7 kcal/mol

---

CC(C)/C=C/CCl.[BH4-]
- B.C=CCC(C)C.[Cl-]: energy change -11.6 ± 0.6 kcal/mol; Ea = 20.9 ± 0.6 kcal/mol
- B.C/C=C/C(C)C.[Cl-]: energy change -12.4 ± 0.6 kcal/mol; Ea = 20.9 ± 0.6 kcal/mol
- CC(C)[C@@H]1[BH2-][C@H]1CCl.[H][H]: energy change -2.4 ± 0.6 kcal/mol; Ea = 66.5 ± 2.1 kcal/mol

---

CP(C)/C=C\CCl.[BH4-]
- B.C/C=C\P(C)C.[Cl-]: energy change -12.9 ± 0.6 kcal/mol; Ea = 14.3 ± 0.6 kcal/mol
- B.C=CCP(C)C.[Cl-]: energy change -10.0 ± 0.6 kcal/mol; Ea = 18.2 ± 0.6 kcal/mol
- CP(C)[C@@H]1[BH2-][C@@H]1CCl.[H][H]: energy change -9.8 ± 0.6 kcal/mol; Ea = 53.9 ± 0.6 kcal/mol

---

C=C[O-].CC(=O)/C=C\CCl
- C=COC(/C=C(\C)[O-])CCl: energy change -2.8 ± 0.7 kcal/mol; Ea = 3.2 ± 0.7 kcal/mol
- C=COC/C=C\C(C)=O.[Cl-]: energy change -22.8 ± 0.7 kcal/mol; Ea = 8.4 ± 0.7 kcal/mol
- C/C([O-])=C\C=C/Cl.C=CO: energy change 4.9 ± 0.7 kcal/mol; Ea = 10.6 ± 0.7 kcal/mol
- C=COC(C=C)C(C)=O.[Cl-]: energy change -16.6 ± 0.7 kcal/mol; Ea = 14.6 ± 0.7 kcal/mol

---

ClC/C=C/C1CC1.[CH2-]C#N
- C=CC(CC#N)C1CC1.[Cl-]: energy change -41.6 ± 0.7 kcal/mol; Ea = 13.9 ± 0.7 kcal/mol
- CC#N.Cl[CH-]/C=C/C1CC1: energy change 10.1 ± 0.7 kcal/mol; Ea = 17.6 ± 0.7 kcal/mol
- N#CCC([CH-]C1CC1)CCl: energy change 9.9 ± 0.7 kcal/mol; Ea = 21.1 ± 0.7 kcal/mol
- CC#N.ClC/C=[C-]/C1CC1: energy change 16.7 ± 0.7 kcal/mol; Ea = 21.2 ± 0.7 kcal/mol
- CC#N.ClC/[C-]=C/C1CC1: energy change 18.8 ± 0.7 kcal/mol; Ea = 24.7 ± 0.7 kcal/mol
- [CH2-]CC(/C=C/CCl)CC#N: energy change 10.6 ± 0.7 kcal/mol; Ea = 36.5 ± 0.8 kcal/mol
- C=C/C=C\CCCC#N.[Cl-]: energy change -50.1 ± 0.7 kcal/mol; Ea = 48.7 ± 0.7 kcal/mol

---

C=[OH+].CC/C=C/CCl
- CCC(/C=C\Cl)C[OH2+]: energy change -14.7 ± 0.6 kcal/mol; Ea = 6.0 ± 0.6 kcal/mol
- CC[CH+]C(CO)CCl: energy change -2.0 ± 0.6 kcal/mol; Ea = 12.6 ± 0.6 kcal/mol
- CCC(/C=C/Cl)[OH+]C: energy change -7.5 ± 0.6 kcal/mol; Ea = 21.5 ± 0.6 kcal/mol

---

ClC/C=C\CCl.[BH4-]
- B.C/C=C\CCl.[Cl-]: energy change -9.3 ± 0.5 kcal/mol; Ea = 17.3 ± 0.5 kcal/mol
- B.C=CCCCl.[Cl-]: energy change -11.3 ± 0.5 kcal/mol; Ea = 21.2 ± 0.5 kcal/mol